Lowest calculated barriers found (electronic energies, gas phase; products apart; closed-shell steps only)

Reactions of C=CC/C(C)=C(/C=C)N(C)C
  C=CCC(C)[C-](C=C)[N+](=C)C   Ea = 73.9 ± 2.1 kcal/mol, energy change 22.7 ± 0.8 kcal/mol  ([1,4] hydrogen shift)


Reactions of C=C1[C@H]2CC[C@@]12C
  C=C1CCC=C1C   Ea = 79.6 ± 0.3 kcal/mol, energy change -44.6 ± 0.3 kcal/mol


Reactions of C=CC(OC#N)c1ccc(C)cc1
  C=C=Cc1ccc(C)cc1.N=C=O   Ea = 36.8 ± 0.9 kcal/mol, energy change -0.2 ± 0.9 kcal/mol  (loss of isocyanic acid)


Reactions of CC1(C)CP1Cl
  C=C(C)CPCl   Ea = 49.9 ± 0.4 kcal/mol, energy change 5.5 ± 0.4 kcal/mol
  CC(C)=CPCl   Ea = 53.9 ± 0.4 kcal/mol, energy change 3.7 ± 0.4 kcal/mol
  CC(C)/C=P/Cl   Ea = 57.8 ± 0.5 kcal/mol, energy change 2.3 ± 0.4 kcal/mol
  CC(C)/C=P\Cl   Ea = 60.4 ± 0.5 kcal/mol, energy change 1.4 ± 0.4 kcal/mol
  CC12CP1C2.Cl   Ea = 69.8 ± 0.4 kcal/mol, energy change 38.8 ± 0.4 kcal/mol  (loss of hydrogen chloride)
  C=C(C)P(C)Cl   Ea = 71.3 ± 0.5 kcal/mol, energy change -1.2 ± 0.4 kcal/mol
  CC1(C)C=P1.Cl   Ea = 71.6 ± 0.4 kcal/mol, energy change 49.0 ± 0.4 kcal/mol  (loss of hydrogen chloride)
  CP1CC1(C)Cl   Ea = 81.8 ± 0.4 kcal/mol, energy change 18.2 ± 0.4 kcal/mol
  CC1CP(Cl)C1   Ea = 83.5 ± 2.1 kcal/mol, energy change -1.6 ± 0.4 kcal/mol


Reactions of CC[C@@H]1[C@@H](C)P[C@H]1O
  CC[C@@H](C=O)[C@@H](C)P   Ea = 54.2 ± 2.1 kcal/mol, energy change -2.5 ± 0.6 kcal/mol
  CCC(CC)C(O)=P   Ea = 79.3 ± 2.1 kcal/mol, energy change -3.6 ± 0.6 kcal/mol
  CCCC(C)PC=O   Ea = 82.6 ± 0.6 kcal/mol, energy change -3.8 ± 0.6 kcal/mol


Reactions of C=CCOC#N
  C=CCN=C=O   Ea = 19.0 ± 0.4 kcal/mol, energy change -25.4 ± 0.4 kcal/mol  ([3,3] sigmatropic shift)
  C=C=C.N=C=O   Ea = 46.3 ± 0.4 kcal/mol, energy change 1.8 ± 0.4 kcal/mol  (loss of isocyanic acid)
  O=C=NC1CC1   Ea = 49.9 ± 0.4 kcal/mol, energy change -19.3 ± 0.4 kcal/mol
  N=C1C=CCO1   Ea = 84.1 ± 0.4 kcal/mol, energy change -25.1 ± 0.4 kcal/mol


Reactions of C/C(=C\O)SCC(C)N
  C[C@@H](C=O)SC[C@H](C)N   Ea = 67.1 ± 0.6 kcal/mol, energy change -6.9 ± 0.6 kcal/mol  ([1,3] hydrogen shift)
  C[C@H](N)CS[C@H](C)C=O   Ea = 69.6 ± 0.6 kcal/mol, energy change -7.0 ± 0.6 kcal/mol  ([1,3] hydrogen shift)
  C/C=C/S/C(C)=C/O.N   Ea = 70.8 ± 0.6 kcal/mol, energy change 14.5 ± 0.6 kcal/mol  (loss of ammonia)
  C=CCS/C(C)=C/O.N   Ea = 75.5 ± 0.6 kcal/mol, energy change 18.1 ± 0.6 kcal/mol  (loss of ammonia)
  CC=N.CS/C(C)=C/O   Ea = 84.1 ± 0.7 kcal/mol, energy change 19.1 ± 0.6 kcal/mol


Reactions of CS/C(O)=C(/N)C(C)O
  CC(O)C(N)=C=O.CS   Ea = 50.9 ± 0.7 kcal/mol, energy change 27.0 ± 0.6 kcal/mol  (loss of methanethiol)
  C.CS/C(O)=C(/N)C=O   Ea = 87.0 ± 0.6 kcal/mol, energy change 6.6 ± 0.6 kcal/mol  (loss of methane)


Reactions of C[BH2-]C(C#[O+])CC#N
  BC(CC#N)C(C)=O   Ea = 21.2 ± 0.6 kcal/mol, energy change -20.0 ± 0.6 kcal/mol  ([1,3] shift of a group)
  CBC(C=O)CC#N   Ea = 40.2 ± 0.6 kcal/mol, energy change -25.8 ± 0.6 kcal/mol
  C[BH-]1N[C]CC1C#[O+]   Ea = 64.9 ± 0.6 kcal/mol, energy change 6.3 ± 0.6 kcal/mol


Reactions of C=CN(C)PF
  C/N=C/CPF   Ea = 39.8 ± 0.5 kcal/mol, energy change 7.6 ± 0.4 kcal/mol  ([1,3] shift of a group)
  C/C=[N+](\C)[P-]F   Ea = 69.0 ± 2.0 kcal/mol, energy change 21.5 ± 0.4 kcal/mol  ([1,4] hydrogen shift)
  CN1PC1CF   Ea = 86.5 ± 0.4 kcal/mol, energy change 36.8 ± 0.4 kcal/mol
  C=CN=P.CF   Ea = 96.2 ± 0.4 kcal/mol, energy change 54.7 ± 0.4 kcal/mol  (loss of fluoromethane)


Reactions of CSC1=C(Cl)NC=C=N1
  C#C/N=C(/SC)C(=N)Cl   Ea = 25.6 ± 0.7 kcal/mol, energy change -9.6 ± 0.6 kcal/mol  (ring opening)
  CSC1=C=NC=C=N1.Cl   Ea = 41.3 ± 2.1 kcal/mol, energy change 15.8 ± 0.6 kcal/mol  (loss of hydrogen chloride)
  CSC1=N[C]CN=C1Cl   Ea = 57.2 ± 0.7 kcal/mol, energy change 12.0 ± 2.1 kcal/mol  ([1,6] hydrogen shift)
  CSc1nc[c-][nH+]c1Cl   Ea = 58.2 ± 0.8 kcal/mol, energy change -18.9 ± 0.6 kcal/mol  ([1,2] hydrogen shift)
  C/[S+]=C1\N=C=C[N-]C1Cl   Ea = 64.8 ± 0.7 kcal/mol, energy change 8.3 ± 0.6 kcal/mol  ([1,2] hydrogen shift)


Reactions of CN[C@](C)(O)[C@H](N)S
  CN[C@](C)(O)[C@H]([NH3+])[S-]   Ea = 30.8 ± 0.6 kcal/mol, energy change 15.2 ± 0.6 kcal/mol  ([1,3] hydrogen shift)